Lowest calculated barriers found (gas phase, no zero-point energy; reactants and products apart; closed-shell steps only)

Start: NC#COC#CN1CN1

| product | reaction energy (kcal/mol) | barrier (kcal/mol) |
|---|---|---|
| C=[NH+][N-]C#COC#CN | -2.6 ± 0.6 | 38.2 ± 0.6 |
| N=CN=C=COC#CN | -59.1 ± 0.6 | 50.1 ± 2.1 |

Start: CO[C@@H]1[C@H](Cl)CN(N)CP1Cl

| product | reaction energy (kcal/mol) | barrier (kcal/mol) |
|---|---|---|
| COP1CN(N)C[C@@H](Cl)[C@@H]1Cl | 3.6 ± 0.8 | 57.5 ± 0.8 |
| COC1C=CN(N)CP1Cl.Cl | 16.8 ± 0.8 | 72.8 ± 0.8 |
| COC1=PCN(N)CC1Cl.Cl | 32.2 ± 0.8 | 72.8 ± 0.8 |

Start: CC(=C=O)/C=C(\C)CN

| product | reaction energy (kcal/mol) | barrier (kcal/mol) |
|---|---|---|
| CC1=CC(C)(CN)C1=O | -3.1 ± 0.7 | 30.6 ± 0.6 |
| C=C(/C=C(/C)C=O)CN | -0.4 ± 0.6 | 31.5 ± 0.6 |
| C=C(CN)[C@@H]1C(=O)[C@H]1C | 21.1 ± 0.6 | 65.9 ± 0.7 |
| C=C(C=O)/C=C(\C)CN | -1.9 ± 0.6 | 68.4 ± 0.7 |
| CC1=CC(CN)CC1=O | -27.1 ± 0.6 | 73.3 ± 0.7 |
| C=C(/C=C(\C)C=O)CN | -3.6 ± 0.6 | 74.0 ± 0.6 |

Start: CCC(N)C(C)(Br)Br

| product | reaction energy (kcal/mol) | barrier (kcal/mol) |
|---|---|---|
| Br.C=C(Br)C(N)CC | 19.7 ± 0.6 | 46.6 ± 0.6 |
| Br.CC/C(N)=C(/C)Br | 14.6 ± 0.6 | 51.5 ± 0.6 |
| C/C=C/C(C)(Br)Br.N | 15.4 ± 0.6 | 76.2 ± 0.6 |
| C/C=C/N.CC(Br)Br | 23.1 ± 0.6 | 78.8 ± 0.6 |
| CC(Br)Br.CCC=N | 20.9 ± 0.6 | 98.0 ± 0.6 |

Start: CO[C@@]1(O)NP(C)[C@H](C)[C@H]1O

| product | reaction energy (kcal/mol) | barrier (kcal/mol) |
|---|---|---|
| COC(=O)[C@H](O)[C@@H](C)P(C)N | -10.9 ± 0.8 | 39.9 ± 0.8 |
| CO.C[C@@H]1[C@@H](O)C(O)=NP1C | 10.1 ± 0.8 | 51.5 ± 0.8 |

Start: Br[C@@]12CS[C@@H]1C2.CC#CC=N

| product | reaction energy (kcal/mol) | barrier (kcal/mol) |
|---|---|---|
| CC(=C=CN)[C@@H]1[C@H]2SC[C@]21Br | -22.0 ± 0.8 | 72.8 ± 0.8 |

Start: CC(N)CN=O.N=C1CCSC1

| product | reaction energy (kcal/mol) | barrier (kcal/mol) |
|---|---|---|
| C[C@@](N)(CN=O)[C@]1(N)CCSC1 | -18.6 ± 0.8 | 82.0 ± 0.8 |

Start: CS/C(N)=C(/F)Br

| product | reaction energy (kcal/mol) | barrier (kcal/mol) |
|---|---|---|
| C[SH+]/C([NH-])=C(/F)Br | 57.7 ± 0.5 | 63.1 ± 0.5 |

Start: CC(C)S[C@@H]([C@@H](C)O)N1O[SiH2]1

| product | reaction energy (kcal/mol) | barrier (kcal/mol) |
|---|---|---|
| CC(C)S/C=N/[SiH2]O.CC=O | -57.1 ± 0.8 | 16.6 ± 0.8 |
| CC(O)/C=N/[SiH2]OSC(C)C | -51.0 ± 0.8 | 31.8 ± 2.2 |
| CC(C)S/C(=N\[SiH2]O)C(C)O | -72.7 ± 0.8 | 35.5 ± 0.8 |
| CC(C)S/C(=N/[SiH2]O)C(C)O | -75.2 ± 0.8 | 39.4 ± 0.8 |

Start: C=C(SCF)C1=CO1

| product | reaction energy (kcal/mol) | barrier (kcal/mol) |
|---|---|---|
| C=C1/C(=C\[O-])[S+]1CF | -16.7 ± 0.6 | 1.6 ± 0.6 |

Start: C/C=C(/C#CO)C(=O)O

| product | reaction energy (kcal/mol) | barrier (kcal/mol) |
|---|---|---|
| CC=C=C=CO.O=C=O | -6.8 ± 0.4 | 51.0 ± 0.4 |
| CCC(=C=C=O)C(=O)O | -16.1 ± 0.4 | 65.1 ± 0.5 |
| C/C=C/C#CO.O=C=O | -6.1 ± 0.4 | 67.6 ± 0.4 |
| C=CC(=C=CO)C(=O)O | -6.2 ± 0.4 | 72.1 ± 0.4 |
| C[C@@H]1C2=C=C(O)O[C@]21O | 75.7 ± 0.4 | 78.5 ± 0.4 |

Start: N/C(=C\CS)C(O)=C=O

| product | reaction energy (kcal/mol) | barrier (kcal/mol) |
|---|---|---|
| C=CC(=N)C(O)=C=O.S | 14.2 ± 0.6 | 30.1 ± 0.6 |
| C=C/C(N)=C(/O)C(=O)S | -26.5 ± 0.6 | 39.5 ± 0.6 |
| N/C(=C(\O)C=O)C1CS1 | -23.6 ± 0.6 | 45.0 ± 0.6 |
| N[C@@H](C(O)=C=O)[C@H]1CS1 | 2.5 ± 0.6 | 65.5 ± 0.6 |